[1,4] shift of a group: 6 computed examples (gas phase, electronic energies; closed-shell steps only)

(barrier, reaction energy; kcal/mol)
- CC(=O)C/C=[O+]\[O-] → C=COOC(C)=O: 16.4 ± 0.3, -28.9 ± 0.3
- [O-]/[O+]=C\C1CC1 → C1=COOCC1: 26.1 ± 0.3, -39.9 ± 0.2
- CO/C=[O+]\[O-] → COOC=O: 26.3 ± 0.2, -42.9 ± 0.2
- N#C/C=[O+]\[O-] → O=CC#[N+][O-]: 31.9 ± 0.3, -45.3 ± 0.3
- [O-]/[O+]=C\CCl → C=COOCl: 37.2 ± 0.4, +15.4 ± 0.3
- O=C(/C=C(\[O-])CC1CC1)CCF → O=C1C[CH-]CCC1C(=O)CCF: 73.3 ± 2.2, +30.9 ± 0.8